Isomers, calculated energies in kJ/mol (gas phase, electronic energies; best shapes found; machine-learned potential, ±2 kJ/mol)

isomer,energy
CBN(C=O)SC,0
C[BH-]1SOC=[N+]1C,47
C[BH-]1N(C=O)[S+]1C,68
C[BH-]1N=CO[S+]1C,79
[C-]#[N+][BH-](C)[S+](C)O,101

isomer,energy
C#CC(=S)NC(=C)C=O,0
C=C(C=O)/N=C1\SC1=C,42
C=C1NC(S)=C=CC1=O,57
C#C/C(S)=N\C(=C)C=O,58
C#CC1([S-])CC(C=O)=[NH+]1,212

isomer,energy
CCC#CC(=P)CO,0
CCC(=P)C#CCO,8
CCC1=C2C(CO)P12,98
CCC1C2=C(CO)P21,100
CCC1=C2C(CO)=[PH]12,162

isomer,energy
O[C@@H]1B[C@@H]([SiH3])CO1,0
O[C@@H]1[BH2-][C@@H]([SiH3])C=[O+]1,58
OC1[BH-]=CC[O+]1[SiH3],99